Calculated relative energies of isomers, kcal/mol (gas phase, electronic energies; best shapes found)

CC#COSC(CC)C(N)=O < CC#COSC(CC)C(=N)O ≈ CC#COS/C(CC)=C(\N)O
0, 13 ± 1, 13 ± 1

FC(Cl)C1=C[SiH2]1 < FC(Cl)=C=C[SiH3] < C#CC(F)([SiH3])Cl < FC([SiH3])C#CCl < FC#CC([SiH3])Cl < FC1=C(Cl)C1[SiH3]
0, 5 ± 1, 9 ± 1, 14 ± 1, 21 ± 1, 32 ± 1

COB(C)Cc1ccco1 < COCBCc1ccco1 < C=C=C/C=C\OBCOC < C=C=CC(=O)CBCOC < COCB1CC12C=CCO2 < CO/C=[BH-]\CC1=CCC=[O+]1
0, 55 ± 1, 65 ± 1, 81 ± 1, 94 ± 1, 114 ± 2

C/C=C\BCc1ccccc1 < C=CCBCc1ccccc1 < B(Cc1ccccc1)C1CC1 < B1CC2=CCC=CC2C12CC2 < C=C1C=CC(BC2CC2)C=C1
0, 4 ± 1, 6 ± 1, 26 ± 1, 34 ± 1

S=Cc1ccno1 < N=C/C=C(\[O-])C#[S+] < S=C=C1C=CNO1
0, 29 ± 1, 42 ± 1

COBCNC(C)=O < COBC/N=C(\C)O < C=C(O)NCBOC < C=C([O-])[NH2+]CBOC
0, 13 ± 1, 27 ± 1, 41 ± 1

C=[NH+][BH2-]C < BCCN < [BH2-]=CC[NH3+]
0, 10 ± 1, 40 ± 1

CC(=C=S)/C(O)=N\S < C/C(=C/N=S)C(O)=S < CC(=C=S)C(O)N=S
0, 4 ± 2, 27 ± 2

CP(C)BCc1ccncc1 < CBP(C)Cc1ccncc1 < CPCBCc1ccncc1 < CP1BC[C@@H]2C=CN=C[C@H]2C1
0, 1 ± 1, 4 ± 1, 18 ± 1

O=C(Cl)/C=C(\CBr)NO < O=C(Cl)CC1(NBr)CO1 < O=C(Cl)C/C(=C/Br)NO < O=C(Cl)CC1(CBr)NO1
0, 4 ± 1, 6 ± 1, 9 ± 1